Easiest reactions found, calculated (gas phase, electronic energies; products apart; closed-shell steps only; from a machine-learned potential)

{"reactant": "CSSC#C/C(Br)=C(/C)Cl", "reactions_kcal_mol": [{"product": "C/C(Cl)=C(\\Br)C=C=S.C=S", "reaction_energy": 20, "barrier": 37, "error": 1}, {"product": "CSC(=C=S)/C(Br)=C(/C)Cl", "reaction_energy": -8, "barrier": 49, "error": 2, "type": "[1,3] shift of a group"}, {"product": "CSC(C)(Cl)C(Br)=C=C=S", "reaction_energy": 3, "barrier": 51, "error": 1, "type": "[1,5] shift of a group"}, {"product": "CSSC(Br)=C=C=C(C)Cl", "reaction_energy": 8, "barrier": 54, "error": 2, "type": "[1,3] shift of a group"}, {"product": "C=C(Cl)C(Br)=C=CSSC", "reaction_energy": 0, "barrier": 73, "error": 1, "type": "[1,5] hydrogen shift"}]}

* * *

{"reactant": "CC(=N)C(C)NCCN", "reactions_kcal_mol": [{"product": "C=CNC(C)C(C)=N.N", "reaction_energy": 8, "barrier": 67, "error": 1, "type": "loss of ammonia"}, {"product": "CC#N.CCNCCN", "reaction_energy": 7, "barrier": 99, "error": 1}]}